Ring closure (ring of 4): 10 computed examples (gas phase, no zero-point energy; closed-shell steps only)

(barrier; kcal/mol)
- C/C(N=O)=C1/[C@H](C)[C@@H]1Cl → CC1=NO[C@@]12[C@@H](Cl)[C@H]2C: 33 ± 2
- O/C=C\C(F)=S → OC1C=C(F)S1: 46 ± 1
- CC[C@]1(C#CF)NC[C@H]1O → CCC12[C-]=C(F)[NH+]1CC2O: 42 ± 1
- O=C=C1ONC(F)C1=O → O=C1OC2=C1ONC2F: 38 ± 1
- CBC(=N\O)/C(CS)=N/NC → CN/N=C(\CS)C1=N[OH+][BH-]1C: 3 ± 1
- C=C/C=C(/CCl)OC → COC1(CCl)C=CC1: 56 ± 1
- C=C1OCC(O)C1=O → OC1COC2=C1OC2: 83 ± 1
- C=CC(=C)C(C)(C)F → CC(C)(F)C1=CCC1: 43 ± 1
- C=CC(=S)CC(C)=O → CC(=O)CC1=CCS1: 32 ± 1
- C=C(C)C=C=C=NC → CN=C=C1C=C(C)C1: 39 ± 1